Easiest reactions found, calculated (electronic energies, gas phase; products apart; closed-shell steps only; machine-learned potential)

reaction, reaction energy, barrier (kcal/mol)
CS[C@H]1C[C@H]2SCS[C@H]21>>[CH2-][S+]1SC2C(SC)CC21,46.1 ± 0.6,73.4 ± 2.1
CCC(C)(Cl)B1CN1>>CCC(C)(Cl)B=NC,-18.4 ± 0.6,42.1 ± 0.6
CCC(C)(Cl)B1CN1>>CCC(C)(Cl)/B=N/C,-17.3 ± 0.6,43.1 ± 0.6
CCC(C)(Cl)B1CN1>>C/C=C(\C)B1CN1.Cl,16.1 ± 0.6,51.0 ± 0.6
CCC(C)(Cl)B1CN1>>CCC1(C)CNB1Cl,-47.5 ± 0.6,52.0 ± 0.6
CCC(C)(Cl)B1CN1>>C=C(CC)B1CN1.Cl,17.4 ± 0.6,52.1 ± 0.6
CCC(C)(Cl)B1CN1>>CCC(C)(Cl)[BH-]1C=[NH+]1,15.8 ± 0.6,54.2 ± 0.6
CCC(C)(Cl)B1CN1>>C=NBC(C)(Cl)CC,-13.3 ± 0.6,78.0 ± 2.1
C=NC/C(C(=C)C)=C(/S)CC>>C=NCC(C(=S)CC)=C(C)C,-3.6 ± 0.8,25.4 ± 0.8
C=NC/C(C(=C)C)=C(/S)CC>>C=C1CCNC/C1=C(/S)CC,-16.1 ± 0.8,43.5 ± 0.8
C=NC/C(C(=C)C)=C(/S)CC>>C=NCC1=C(C)CC1(S)CC,2.5 ± 0.8,48.1 ± 0.8
C=NC/C(C(=C)C)=C(/S)CC>>C#N.C=C(C)C(=C)C(S)CC,1.6 ± 0.8,48.1 ± 0.8
C=NC/C(C(=C)C)=C(/S)CC>>C=[NH+]C/C(C(=C)C)=C(/[S-])CC,31.1 ± 2.2,55.0 ± 0.8
C=NC/C(C(=C)C)=C(/S)CC>>C=C(C)[C@H]1C=NC[C@]1(S)CC,-19.6 ± 0.8,70.0 ± 0.8
C=NC/C(C(=C)C)=C(/S)CC>>C.C=C=C(CN=C)C(=S)CC,25.9 ± 0.8,72.2 ± 0.8
[BH3-]O[S+](C)/C=C/[N+](=O)[O-]>>BO[S+](C)[CH-]C[N+](=O)[O-],-28.5 ± 0.6,16.1 ± 0.7